Partners for CC(=O)CF: lowest computed barriers found (gas phase, electronic energies; relative to the pair in contact; products in contact; closed-shell steps only; ±2 kJ/mol)

barrier and reaction energy in kJ/mol
fluoride → C=C([O-])CF.F   11   -9
dihydrogen phosphate → CC(O)(CF)OP(=O)([O-])O   20   -28
cyanomethanide → C/C([O-])=C/F.CC#N   48   -36
methanethiolate → C=C([O-])CF.CS   53   +36
chloride → CC1(Cl)CO1.[F-]   231   +197